Retro-[2+2] cycloaddition, calculated (gas phase, no zero-point energy; products apart; closed-shell steps only; machine-learned potential)

barrier, reaction energy in kcal/mol
C[C@@]1(F)O[C@H](Br)O1 → CC(=O)F.O=CBr: 36.6 ± 0.5, -12.2 ± 0.5
C=NC1(Cl)CP(C)O1 → C=NC(=C)Cl.CP=O: 37.2 ± 0.6, +19.0 ± 0.6
CC1=NCC1C(=O)Br → C=CC(=O)Br.CC#N: 49.0 ± 0.6, -2.3 ± 0.6
CC[C@]1(C)CS[C@@]1(C)O → C=S.CC/C(C)=C(\C)O: 49.2 ± 0.6, +32.5 ± 0.6
B1NB[C@H]2NC[C@H]2S1 → B1C=CSBN1.C=N: 51.9 ± 0.6, +0.5 ± 0.6
OC1C=C([SiH3])O1 → C#C[SiH3].O=CO: 52.1 ± 0.4, -7.6 ± 0.4
C/C=C(\C)[C@H]1C(=O)S[Si@H]1C → C/C=C(C)/C=[SiH]\C.O=C=S: 53.7 ± 0.7, +42.4 ± 0.7
C=CC1(Cl)CCN1 → C=C.C=CC(=N)Cl: 53.8 ± 2.1, +10.1 ± 0.5
CO[C@@H]1N[C@](C)(OC)N1 → COC(C)=N.COC=N: 58.7 ± 0.7, -6.6 ± 0.6
C=NC1(Cl)CP(C)O1 → C=NC(=O)Cl.C=PC: 58.9 ± 0.6, +26.1 ± 0.6
OC(=S)C1(F)CCS1 → C=C.OC(=S)C(F)=S: 64.3 ± 2.1, +27.1 ± 0.6
CCC1(Br)CCC1 → C=C.C=C(Br)CC: 70.5 ± 2.1, +24.9 ± 0.5